Computed reactions and their energies (gas phase, no zero-point energy; products apart; closed-shell steps only; from a machine-learned potential, ±0.02 eV)

C=C=C1CNOC1=C=O

| product | reaction energy (eV) |
|---|---|
| C#CC1=C(C=O)ONC1 | -0.58 |

C=NC(=N)/C(C=O)=C/C

| product | reaction energy (eV) |
|---|---|
| C=C/C(=C\O)C(=N)N=C | 0.22 |
| CC=C=COCN=C=N | 1.18 |
| C/C=C(/C#N)C=O.C=N | 0.44 |
| C=NC(=N)C1=COCC1 | -0.10 |

FCC1=CCN[SiH2]C1

| product | reaction energy (eV) |
|---|---|
| C=C(C[SiH2]F)C1CN1 | -0.37 |
| FCC1=CC[NH2+][SiH2][CH-]1 | 1.79 |
| C=CC(=C)CF.N=[SiH2] | 2.67 |
| C=C1C=CN[SiH2]C1.F | 0.05 |
| C=C(/C=C\N[SiH3])CF | 0.84 |
| C=C/C(=C/F)C[SiH2]N | 0.27 |